Lowest calculated barriers found (gas phase, electronic energies; products apart, ions in contact; closed-shell steps only; machine-learned potential)

reactant: CC1=C(C)C(C)SN1
product: Cc1nsc(C)c1C.[H][H]
barrier: 257 ± 2 kJ/mol
reaction energy: +5 ± 2 kJ/mol

reactant: CC1=C(C)C(C)SN1
product: C.Cc1csnc1C
barrier: 313 ± 2 kJ/mol
reaction energy: -51 ± 2 kJ/mol

reactant: C/C=C(\C)C/C=C/S
product: C/C=C(\C)CC1CS1
barrier: 225 ± 9 kJ/mol
reaction energy: -13 ± 2 kJ/mol

reactant: C/C=C(\C)C/C=C/S
product: C/C=C(\C)CCC=S
barrier: 243 ± 2 kJ/mol
reaction energy: -5 ± 2 kJ/mol

reactant: C/C=C(\C)C/C=C/S
product: C#CS.C=C(C)CC
barrier: 286 ± 2 kJ/mol
reaction energy: +164 ± 2 kJ/mol

reactant: C/C=C(\C)C/C=C/S
product: C=CCS.CC#CC
barrier: 299 ± 2 kJ/mol
reaction energy: +142 ± 2 kJ/mol

reactant: C=CCCS(=O)(=O)O
product: C=CC=C.O=S(O)O
barrier: 261 ± 3 kJ/mol
reaction energy: +102 ± 2 kJ/mol

reactant: C=CCCS(=O)(=O)O
product: O=S12(O)CCC1CO2
barrier: 297 ± 3 kJ/mol
reaction energy: +224 ± 2 kJ/mol

reactant: C=CCCS(=O)(=O)O
product: C=CCC=S(=O)(O)O
barrier: 300 ± 2 kJ/mol
reaction energy: +214 ± 2 kJ/mol

reactant: C=CCCS(=O)(=O)O
product: C=CCC.O=S(=O)=O
barrier: 300 ± 2 kJ/mol
reaction energy: +111 ± 2 kJ/mol

reactant: C=CCCS(=O)(=O)O
product: C=CCOS(=C)(=O)O
barrier: 331 ± 3 kJ/mol
reaction energy: +242 ± 2 kJ/mol

reactant: C=CCCS(=O)(=O)O
product: C=C.C=CS(=O)(=O)O
barrier: 332 ± 9 kJ/mol
reaction energy: +123 ± 2 kJ/mol

reactant: C=CCCS(=O)(=O)O
product: CC1CC=S(=O)(O)O1
barrier: 361 ± 2 kJ/mol
reaction energy: +163 ± 2 kJ/mol

reactant: Cc1np(O)ccc1=S
product: CC1=C([S-])C=CP(#[O+])N1
barrier: 161 ± 3 kJ/mol
reaction energy: +26 ± 9 kJ/mol

reactant: Cc1np(O)ccc1=S
product: C=C1N=P(O)=CC=C1S
barrier: 224 ± 9 kJ/mol
reaction energy: +135 ± 3 kJ/mol

reactant: Cc1np(O)ccc1=S
product: C=CC(=S)/C(C)=N\P=O
barrier: 253 ± 3 kJ/mol
reaction energy: +51 ± 3 kJ/mol

reactant: Cc1np(O)ccc1=S
product: CC1(O)N=PC=CC1=S
barrier: 260 ± 3 kJ/mol
reaction energy: +118 ± 3 kJ/mol

reactant: Cc1np(O)ccc1=S
product: CC1=NP2C=CC1(S)O2
barrier: 260 ± 3 kJ/mol
reaction energy: +60 ± 3 kJ/mol

reactant: Cc1np(O)ccc1=S
product: C=C1NP(O)C=CC1=S
barrier: 277 ± 3 kJ/mol
reaction energy: +11 ± 3 kJ/mol

reactant: Cc1np(O)ccc1=S
product: CC1=C([S-])CC2[O+]=P2=N1
barrier: 313 ± 3 kJ/mol
reaction energy: +98 ± 3 kJ/mol

reactant: Cc1np(O)ccc1=S
product: C=C1C(=S)CC2N1P2O
barrier: 361 ± 3 kJ/mol
reaction energy: +79 ± 3 kJ/mol

reactant: O=S(=O)(O)CC1CC1
product: O.O=S(=O)=CC1CC1
barrier: 292 ± 2 kJ/mol
reaction energy: +175 ± 2 kJ/mol

reactant: O=S(=O)(O)CC1CC1
product: O=S(O)(O)=CC1CC1
barrier: 294 ± 2 kJ/mol
reaction energy: +212 ± 2 kJ/mol

reactant: O=S(=O)(O)CC1CC1
product: O=S1(O)(O)CC2CC21
barrier: 352 ± 2 kJ/mol
reaction energy: +238 ± 2 kJ/mol

reactant: O=S(=O)(O)CC1CC1
product: C=CCOS(=C)(=O)O
barrier: 385 ± 2 kJ/mol
reaction energy: +220 ± 2 kJ/mol

reactant: CC(C)(C)/[O+]=C/CCCl
product: CC(C)C/[O+]=C/CCCl
barrier: 158 ± 3 kJ/mol
reaction energy: +36 ± 3 kJ/mol

reactant: CC(C)(C)/[O+]=C/CCCl
product: C=C/C=[O+]/C(C)(C)C.Cl
barrier: 205 ± 3 kJ/mol
reaction energy: +34 ± 3 kJ/mol

reactant: CC(C)(C)/[O+]=C/CCCl
product: C=C=O.CCl.C[C+](C)C
barrier: 290 ± 3 kJ/mol
reaction energy: +141 ± 3 kJ/mol

reactant: CC(C)(C)/[O+]=C/CCCl
product: CC1(C)CC(CCCl)=[O+]1.[H][H]
barrier: 515 ± 3 kJ/mol
reaction energy: +106 ± 3 kJ/mol